Computed reactions, easiest found (electronic energies, gas phase; products apart, ions in contact; machine-learned potential)

# CSN/C=C(\C)S

| product | reaction energy (kcal/mol) | barrier (kcal/mol) |
|---|---|---|
| C=S.CC(S)C=N | 16.6 ± 0.5 | 42.9 ± 0.5 |
| C.CSNC=C=S | 29.8 ± 0.5 | 103.5 ± 0.5 |

---

# NN1CCCC1(Cl)NCl

| product | reaction energy (kcal/mol) | barrier (kcal/mol) |
|---|---|---|
| NN1CCC/C1=[NH+]/Cl.[Cl-] | 8.1 ± 0.7 | 8.9 ± 0.6 |
| Cl.NN1CCCN=C1Cl | -9.0 ± 0.6 | 76.3 ± 0.6 |
| NNCCC/C(Cl)=N\Cl | 15.1 ± 0.6 | 80.8 ± 0.6 |

---

# CN(C(F)=C=O)P(C)ONS

| product | reaction energy (kcal/mol) | barrier (kcal/mol) |
|---|---|---|
| C/N=C(\F)C(=O)P(C)ONS | -15.2 ± 0.8 | 28.6 ± 0.8 |
| CN(C(F)=C=O)P(C)O.N=S | -5.3 ± 2.1 | 41.9 ± 0.8 |